Calculated reactions and barriers (gas phase, no zero-point energy; products apart, ions in contact; machine-learned potential, ±0.6 kcal/mol)

C1=C[O:1][CH:2]=[CH:3][SiH2:4]C1>>C1=C[O:1][SiH2:4]C1.[CH:2]#[CH:3]
broken O1–C2, C3–Si4; formed O1–Si4
activation energy 53 kcal/mol, reaction energy 13 kcal/mol

C1=[CH:3]O[CH:2]=[CH:1]C[SiH2:4]1>>C1=[SiH:4]C[CH2:1][C@H:2]2O[C@@H:3]12
broken Si4–H5; formed C1–H5, C2–C3
activation energy 65 kcal/mol, reaction energy 24 kcal/mol

---

C=C(CO)[C:1](C)([OH:2])[Cl:3]>>C=C(CO)[C:1](C)=[O:2].[ClH:3]
broken C1–Cl3, O2–H4; formed Cl3–H4
activation energy 29 kcal/mol, reaction energy 4 kcal/mol

C[C:2](O)(C(CO)=[CH2:1])[Cl:3]>>C/[C:2](O)=C(\CO)[CH2:1][Cl:3]
broken C2–Cl3; formed C1–Cl3
activation energy 33 kcal/mol, reaction energy -2 kcal/mol

CC(O)(Cl)[C:2](C[OH:3])=[CH2:1]>>C[C@@](O)(Cl)[C@:2]1([CH3:1])C[O:3]1
broken O3–H4; formed C1–H4, C2–O3
activation energy 73 kcal/mol, reaction energy 7 kcal/mol

C=C(CO)[C:1](Cl)([CH3:2])[OH:3]>>C=C(CO)[C:1](Cl)=[CH2:2].[OH2:3]
broken C1–O3, C2–H4; formed O3–H4
activation energy 78 kcal/mol, reaction energy 16 kcal/mol

---

CC[SiH2][C@](C)([NH2:1])[C@@:2](O)(CO)[Br:3]>>CC[SiH2][C@]1(C)[NH2+:1][C@@:2]1(O)CO.[Br-:3]
broken C2–Br3; formed N1–C2
activation energy 34 kcal/mol, reaction energy 24 kcal/mol

CC[SiH2][C@:1](C)(N)[C@:2](Br)(CO)[OH:3]>>CC[SiH2][CH:1](C)N.OC[C:2](Br)=[O:3]
broken C1–C2, O3–H4; formed C1–H4
activation energy 90 kcal/mol, reaction energy 16 kcal/mol

CC[SiH2][C@:1](C)([NH2:2])[C@:3](O)(Br)CO>>CC[SiH2][C:1](C)=[NH:2].OC[CH:3](O)Br
broken C1–C3, N2–H4; formed C3–H4
activation energy 107 kcal/mol, reaction energy 22 kcal/mol